Easiest reactions found, calculated (gas phase, no zero-point energy; products apart; closed-shell steps only)

From CPC(C)C1=CCC1
  C=CC(=C)C(C)PC   ΔE -31 ± 2 kJ/mol; barrier 152 ± 3 kJ/mol  (ring opening)
  C=P.CC=C1CCC1   ΔE 118 ± 2 kJ/mol; barrier 192 ± 2 kJ/mol
  CC1P(C)C12CCC2   ΔE -19 ± 2 kJ/mol; barrier 249 ± 2 kJ/mol

* * *

From CC[C@@](C)(O)[C@@H]1CO1
  CCC(C)(O)CC=O   ΔE -89 ± 1 kJ/mol; barrier 250 ± 8 kJ/mol
  C=CO.CCC(C)=O   ΔE -7 ± 1 kJ/mol; barrier 252 ± 9 kJ/mol
  CCC(C)(O)C(C)=O   ΔE -120 ± 1 kJ/mol; barrier 265 ± 9 kJ/mol
  C/C=C(/C)C1CO1.O   ΔE 72 ± 1 kJ/mol; barrier 313 ± 1 kJ/mol  (loss of water)
  CC/C(C)=C1/CO1.O   ΔE 100 ± 1 kJ/mol; barrier 346 ± 1 kJ/mol  (loss of water)
  C.CCC(=O)C1CO1   ΔE 45 ± 1 kJ/mol; barrier 374 ± 1 kJ/mol  (loss of methane)
  CC.CC(=O)C1CO1   ΔE 56 ± 1 kJ/mol; barrier 397 ± 1 kJ/mol  (loss of ethane)

* * *

From CN1[C@@H](N=O)C[C@@H]1S
  C[NH+]1C([S-])CC1N=O   ΔE 81 ± 2 kJ/mol; barrier 131 ± 2 kJ/mol  ([1,3] hydrogen shift)
  CC(N=O)N(C)C=S   ΔE -77 ± 2 kJ/mol; barrier 305 ± 2 kJ/mol

* * *

From CNC1=C(N)NCC1
  C/N=C1\CCN[C-]1[NH3+]   ΔE 170 ± 2 kJ/mol; barrier 177 ± 2 kJ/mol  ([1,4] hydrogen shift)
  CNC1=C([NH-])[NH2+]CC1   ΔE 152 ± 2 kJ/mol; barrier 239 ± 2 kJ/mol  ([1,3] hydrogen shift)
  CNC1(C(=N)N)CC1   ΔE 15 ± 2 kJ/mol; barrier 244 ± 9 kJ/mol  ([1,3] shift of a group)
  CNC1=C([NH3+])[N-]CC1   ΔE 194 ± 2 kJ/mol; barrier 286 ± 2 kJ/mol  ([1,3] hydrogen shift)
  CN[C@@]12CCN1[C@H]2N   ΔE 121 ± 2 kJ/mol; barrier 304 ± 9 kJ/mol
  C/N=C1\CCN=C1N.[H][H]   ΔE 36 ± 2 kJ/mol; barrier 369 ± 2 kJ/mol  (loss of hydrogen)
  CCNC(N)=C=NC   ΔE 102 ± 2 kJ/mol; barrier 422 ± 9 kJ/mol

* * *

From C/N=N/C([SiH2]C)C(=S)CSC
  C=C(S)C(/N=N/C)[SiH2]C.C=S   ΔE 126 ± 3 kJ/mol; barrier 179 ± 3 kJ/mol
  CNN1SC(CSC)=C1[SiH2]C   ΔE 54 ± 3 kJ/mol; barrier 218 ± 3 kJ/mol
  C=NNC([SiH2]C)C(=S)CSC   ΔE 9 ± 3 kJ/mol; barrier 279 ± 3 kJ/mol  ([1,3] hydrogen shift)

* * *

From C=C=C(CF)C(=O)Cl
  C=C1OC(Cl)=C1CF   ΔE 92 ± 2 kJ/mol; barrier 187 ± 2 kJ/mol  (ring closure (ring of 4))
  C#CC(=C=O)CF.Cl   ΔE 121 ± 2 kJ/mol; barrier 233 ± 2 kJ/mol  (loss of hydrogen chloride)
  FCc1ccoc1Cl   ΔE -66 ± 2 kJ/mol; barrier 266 ± 2 kJ/mol
  C#CC(=C)C(=O)Cl.F   ΔE 55 ± 2 kJ/mol; barrier 269 ± 3 kJ/mol  (loss of hydrogen fluoride)